Isomers, calculated energies in kJ/mol (gas phase, no zero-point energy; best shapes found; ±2 kJ/mol)

| isomer | energy |
|---|---|
| CC(=O)CC(C)C(C)=O | 0 |
| CC(=O)C(C)/C=C(/C)O | 37 |
| CC(=O)[C@@H]1[C@H](C)[C@]1(C)O | 77 |
| C/C(O)=C/C(C)=C(/C)O | 80 |

| isomer | energy |
|---|---|
| CO/C(C)=N/C(F)=C(/C)O | 0 |
| COC1=N[C@@](F)([C@H](C)O)C1 | 22 |
| C=C(/N=C(\F)C(C)O)OC | 42 |

| isomer | energy |
|---|---|
| C=CNC(=S)OCC | 0 |
| C/C=N/C(=S)OCC | 19 |
| CCOC1=NC(C)S1 | 36 |

| isomer | energy |
|---|---|
| COP(=O)(O)OCCC#N | 0 |
| C[OH+]P(=O)([O-])OCCC#N | 117 |
| COP(=O)([O-])[OH+]CCC#N | 129 |
| N#CCCOP1(O)(O)CO1 | 185 |
| COP1(O)(O)OC1CC#N | 200 |

| isomer | energy |
|---|---|
| C=C(C)C(=S)C(N)=O | 0 |
| CC1CN=C(O)C1=S | 2 |
| C=C(C)C(=S)C(=N)O | 56 |
| C=C(C)C1(S)NC1=O | 155 |

| isomer | energy |
|---|---|
| CC(=O)SC(C)Br | 0 |
| CC(=S)OC(C)Br | 42 |
| CC(=S)OCCBr | 85 |
| C=C(S)OC(C)Br | 107 |